Computed reactant, transition state and product (electronic energies, gas phase; from a machine-learned potential, ±0.5 kcal/mol)

CCOC(=N)PC → CCO/C(N)=P\C ([1,3] hydrogen shift)

Start (Å)
C -2.32 -1.01 -0.61
C -1.17 -0.21 -1.18
O -0.37 0.22 -0.09
C 0.75 0.93 -0.39
N 1.18 1.28 -1.53
P 1.57 1.49 1.16
C 1.68 -0.11 2.05
H -1.95 -1.87 -0.07
H -2.97 -1.35 -1.42
H -2.91 -0.39 0.07
H -1.53 0.66 -1.74
H -0.57 -0.83 -1.86
H 0.58 0.97 -2.29
H 2.86 1.51 0.59
H 2.08 -0.92 1.44
H 0.69 -0.38 2.40
H 2.32 0.02 2.92

Saddle point (Å), 46.0 kcal/mol above the start
C -2.36 -1.04 -0.82
C -1.23 -0.13 -1.21
O -0.57 0.28 0.00
C 0.63 0.82 -0.10
N 1.28 1.09 -1.21
P 1.68 1.41 1.25
C 1.84 -0.12 2.29
H -1.99 -1.92 -0.31
H -2.91 -1.35 -1.71
H -3.05 -0.52 -0.16
H -1.58 0.76 -1.73
H -0.50 -0.65 -1.84
H 0.78 1.21 -2.09
H 2.27 1.44 -0.43
H 2.28 -0.96 1.75
H 0.86 -0.41 2.67
H 2.48 0.11 3.14

Product (Å), 6.2 kcal/mol from the start
C -1.73 -1.51 -0.82
C -0.78 -0.42 -1.23
O -0.23 0.13 -0.03
C 0.83 0.95 -0.10
N 1.12 1.45 -1.37
P 1.79 1.32 1.26
C 1.06 0.16 2.49
H -1.20 -2.29 -0.28
H -2.19 -1.95 -1.70
H -2.51 -1.11 -0.18
H -1.30 0.36 -1.79
H 0.03 -0.80 -1.86
H 0.34 1.89 -1.83
H 1.92 2.06 -1.35
H 1.19 -0.88 2.19
H -0.00 0.35 2.63
H 1.57 0.31 3.44

Bond lengths, start to saddle to product (Å; atoms in order): P6-H14 1.41, 1.78, 2.72; N5-H14 2.72, 1.31, 1.01